Calculated reactions (gas phase, electronic energies; closed-shell steps only; ±0.6 kcal/mol)

product, barrier (kcal/mol)

From C=C(C)C(C)(CC)[SiH2]N
C=C.CC(C)=C(C)[SiH2]N	58.9